Calculated start, saddle point and product (gas phase, no zero-point energy; from a machine-learned potential, ±3 kJ/mol)

C[C@H]1COC=C(Br)[C@H]1O → C=CC.O=C/C(Br)=C/O (retro-[4+2] cycloaddition)

18
reactant, positions in Å
C -0.72 1.56 0.08
C 0.53 0.70 -0.01
C 0.91 0.13 1.34
O -0.13 -0.67 1.89
C -0.62 -1.59 1.02
C -0.42 -1.56 -0.30
Br -1.08 -2.97 -1.35
C 0.37 -0.48 -0.99
O -0.31 -0.11 -2.18
H -1.58 0.96 0.39
H -0.57 2.35 0.81
H -0.96 2.01 -0.88
H 1.37 1.31 -0.36
H 1.81 -0.49 1.26
H 1.09 0.92 2.07
H -1.21 -2.35 1.50
H 1.36 -0.88 -1.24
H 0.31 0.35 -2.74

18
transition state, 204 kJ/mol above the reactant
C -1.07 1.37 -0.12
C 0.37 0.98 0.13
C 0.80 0.68 1.42
O 0.81 -1.39 1.60
C -0.17 -1.88 0.97
C -0.32 -1.60 -0.39
Br -1.89 -2.07 -1.29
C 0.60 -0.70 -0.95
O 0.41 -0.34 -2.25
H -1.73 0.76 0.49
H -1.24 2.41 0.14
H -1.34 1.23 -1.16
H 1.11 1.48 -0.50
H 1.84 0.71 1.67
H 0.10 0.68 2.24
H -0.94 -2.45 1.49
H 1.63 -0.82 -0.62
H 1.19 0.13 -2.57

18
product, 69 kJ/mol relative to the reactant
C -0.17 2.17 0.68
C 1.01 2.11 -0.24
C 2.09 1.35 -0.04
O -0.91 -2.81 1.87
C -1.43 -3.08 0.81
C -1.18 -2.33 -0.43
Br -2.10 -2.88 -1.98
C -0.32 -1.30 -0.44
O -0.05 -0.58 -1.53
H -0.03 1.53 1.55
H -0.34 3.19 1.01
H -1.08 1.84 0.16
H 0.96 2.73 -1.13
H 2.92 1.36 -0.74
H 2.18 0.73 0.84
H -2.14 -3.91 0.71
H 0.17 -1.04 0.48
H 0.58 0.11 -1.29

Bond lengths, start to saddle to product (Å; atoms in order): C2–C8 1.54, 2.01, 3.67; C3–O4 1.43, 2.07, 5.48